Loss of bromide, calculated (gas phase, no zero-point energy; relative to the pair in contact; products in contact; machine-learned potential, ±0.7 kcal/mol)

barrier, reaction energy in kcal/mol
- BrC1C=CCC1.[O-]O → C1=CCC=C1.OO.[Br-]: 4.7, -36.5
- BrC1C=CCC1.[BH4-] → B.C1=CCCC1.[Br-]: 13.5, -15.2
- BrC1C=CCC1.[CH2-]C#N → C1=CCC=C1.CC#N.[Br-]: 13.8, -44.0
- BrC1C=CCC1.[N-]=[N+]=[N-] → C1=CCC=C1.[Br-].[N-]=[N+]=N: 18.1, -13.7
- BrC1C=CCC1.CC(=O)[O-] → C1=CCC=C1.CC(=O)O.[Br-]: 19.9, -8.7